Computed reactions and their energies (electronic energies, gas phase; products apart; closed-shell steps only)

Start: N#Cc1ccc(CSSC[SiH3])cc1

| product | reaction energy (eV) | kind |
|---|---|---|
| N#Cc1ccc(CS)cc1.[SiH3]C=S | 1.51 ± 0.04 |  |
| C[SiH2]SSCc1ccc(C#N)cc1 | -1.08 ± 0.04 |  |

* * *

Start: FC(F)CSSCC1CCC1

| product | reaction energy (eV) | kind |
|---|---|---|
| C=C1CCC1.FC(F)CSS | 1.16 ± 0.03 |  |

* * *

Start: CSSCCCl

| product | reaction energy (eV) | kind |
|---|---|---|
| C=CSSC.Cl | 0.80 ± 0.02 | loss of hydrogen chloride |
| C=CCl.CSS | 1.17 ± 0.02 |  |
| C=C.CSSCl | 1.16 ± 0.02 | loss of ethylene |
| CSSC(C)Cl | -0.02 ± 0.02 |  |
| CS.S=CCCl | 1.34 ± 0.02 | loss of methanethiol |
| C=S.SCCCl | 1.43 ± 0.02 |  |